Loss of water, calculated (gas phase, electronic energies; products apart, ions in contact; closed-shell steps only)

(barrier, reaction energy; kcal/mol)
CSC#CC(C)CCO | C=CC(C)C#CSC.O | 73.2 ± 0.6 | 13.1 ± 0.6
C=C(SS)C(O)CCC | C=C(/C=C\CC)SS.O | 72.8 ± 0.6 | 11.6 ± 0.6
C=C(CCO)C(C)Br | C=CC(=C)C(C)Br.O | 69.5 ± 0.6 | 10.0 ± 0.6
CN[C@@H](O)[C@](O)(P)CF | C/N=C/C(O)(P)CF.O | 61.6 ± 0.6 | 9.1 ± 0.6
CC/N=C/C(O)O | CC/N=C/C=O.O | 48.7 ± 0.5 | 10.8 ± 0.5
C=C(N=O)C(C)(Br)N(C)O | C=NC(C)(Br)C(=C)N=O.O | 61.5 ± 0.7 | -21.2 ± 0.7
CC(C)SC(C)(O)O | CC(=O)SC(C)C.O | 40.3 ± 0.6 | -3.0 ± 0.6
CC(C#N)/C(O)=C/CO | C=CC(=O)C(C)C#N.O | 31.0 ± 0.6 | 5.2 ± 0.6
C/C=C(/CF)CCO | C=C/C(=C\C)CF.O | 68.4 ± 0.6 | 10.2 ± 0.6
N=C=C(O[C@@H](O)Cl)[C@@H](N)O | N=C=C(C=N)OC(O)Cl.O | 49.8 ± 0.7 | 10.8 ± 0.7
C/C(O)=C1/COCC1=N | C=C=C1COCC1=N.O | 86.9 ± 0.7 | 32.1 ± 0.6
CCC(N)(O)N(C)C | CCC(=N)N(C)C.O | 39.6 ± 0.6 | 6.4 ± 0.6
CNC(CO)C(C)=N | C=C(NC)C(C)=N.O | 69.6 ± 0.6 | 1.0 ± 0.6
[O-]/C(O)=N/Cc1ccc(F)cc1 | O.O=[C-]/N=C\c1ccc(F)cc1 | 33.5 ± 0.8 | 21.1 ± 0.8
CO[C@@H]1C[C@@H](C)[C@]1(C)O | COC1CC(C)=C1C.O | 79.0 ± 0.4 | 16.6 ± 0.4
C/C(F)=C/CO | C=CC(=C)F.O | 80.8 ± 0.4 | 10.8 ± 0.4
C=C=C=CC(=O)O | C=C=C=C=C=O.O | 79.5 ± 0.3 | 44.1 ± 0.3
CCCC(O)=C=CO | CCC=C=C=CO.O | 83.8 ± 0.4 | 22.1 ± 0.4